Calculated relative energies of isomers, kcal/mol (gas phase, electronic energies; best shapes found)

| isomer | energy |
|---|---|
| CC1C=CC=COC1 | 0.0 |
| CC1C=CC=CCO1 | 5.4 ± 0.3 |
| CC1=CC=CCOC1 | 5.5 ± 0.3 |
| C=C(C)/C=C\C=C/O | 8.4 ± 0.3 |
| C[C@H]1C[C@H]1/C=C\C=O | 11.2 ± 0.4 |

| isomer | energy |
|---|---|
| [O-]/C(=C\c1ccccc1)CCl | 0.0 |
| O/C(=C/Cl)[CH-]c1ccccc1 | 29.9 ± 0.8 |
| ClCC1=CC2=C[CH-]C=CC2O1 | 47.8 ± 0.8 |
| O/C(=C\c1c[c-]ccc1)CCl | 56.2 ± 0.8 |
| [CH-]=C(CCl)Oc1ccccc1 | 62.3 ± 0.8 |

| isomer | energy |
|---|---|
| CC(C)=NC(=O)O | 0.0 |
| CC(C)(O)N=C=O | 2.6 ± 0.5 |
| C=C(C)N=C(O)O | 15.0 ± 0.5 |

| isomer | energy |
|---|---|
| CC1N/C(=[NH+]\P)[BH2-]O1 | 0.0 |
| BOC(C)/N=C/NP | 1.4 ± 0.6 |
| CC1N=C(NP)[BH2-][OH+]1 | 13.1 ± 0.6 |
| C/C=N/C([BH2-]O)=[NH+]\P | 13.8 ± 0.6 |
| CC1N/C(=N/P)[BH2-][OH+]1 | 24.7 ± 0.6 |

| isomer | energy |
|---|---|
| NC(CBr)C(=O)CBr | 0.0 |
| N[C@H](CBr)[C@@H](Br)C=O | 3.2 ± 0.6 |
| N/C(CBr)=C(/Br)CO | 10.8 ± 0.6 |
| N[C@H](CBr)[C@]1(Br)CO1 | 24.4 ± 0.6 |

| isomer | energy |
|---|---|
| Cc1ccnc(=O)o1 | 0.0 |
| C=C1C=CNC(=O)O1 | 0.4 ± 0.6 |
| CC(=O)/C=C\N=C=O | 5.8 ± 0.6 |

| isomer | energy |
|---|---|
| C=CC(S)CC(=C)C=N | 0.0 |
| C=C/C(S)=C/C(=C)CN | 0.6 ± 0.6 |
| C=CC(=S)CC(=C)CN | 1.9 ± 0.6 |
| C=C(C=[NH2+])C/C([S-])=C\C | 30.6 ± 2.1 |

| isomer | energy |
|---|---|
| CSC1NC(Cl)=NO1 | 0.0 |
| CS/C=N/C(Cl)=N\O | 1.8 ± 0.6 |
| CS/C=N\C(Cl)=N/O | 7.3 ± 0.6 |
| CO/N=C(/Cl)NC=S | 7.7 ± 0.6 |
| CSC/N=C(/Cl)N=O | 28.7 ± 0.6 |
| CSC1=[NH+][C-](Cl)NO1 | 51.9 ± 0.6 |

| isomer | energy |
|---|---|
| C=C([O-])Cc1ccc(OC)cc1 | 0.0 |
| C=C(O)[CH-]c1ccc(OC)cc1 | 17.2 ± 0.5 |
| C=C(O)Cc1c[c-]c(OC)cc1 | 31.2 ± 0.5 |
| [CH-]=C(O)Cc1ccc(OC)cc1 | 42.4 ± 0.5 |

| isomer | energy |
|---|---|
| C=NNC(C)/C=C(/C)N | 0.0 |
| C=NNC(C)/C=C(\C)N | 3.4 ± 0.6 |
| C/C=C/C(C)(N)CN=N | 5.4 ± 0.6 |